Calculated reactions and barriers (electronic energies, gas phase; relative to separate molecules; products apart, ions in contact; closed-shell steps only)

reactant: CC(=O)[NH:1][SiH3].C[S+](C)[CH2-:2]
product: C/C([O-])=[N:1]/[SiH3].C[S+](C)[CH3:2]
bonds: broken N1–H3; formed H3–C2
barrier: 25 ± 3 kJ/mol
reaction energy: -6 ± 3 kJ/mol

reactant: COCC(C)/C(=C/[OH:3])[CH2:2][CH3:1]
product: COCC(C)C(C=[O:3])=[CH2:2].[CH4:1]
bonds: broken C1–C2, O3–H4; formed C1–H4
barrier: 276 ± 2 kJ/mol
reaction energy: 34 ± 2 kJ/mol

reactant: CC/[C:1](=C\[OH:2])C(C)COC
product: CC[C@@H:1](C=[O:2])[C@H](C)COC
bonds: broken O2–H3; formed C1–H3
barrier: 287 ± 2 kJ/mol
reaction energy: -29 ± 2 kJ/mol

reactant: CC/[C:1](C(COC)[CH3:3])=[CH:2]\O
product: CC[C@:1]1([CH2:2]O)[C@@H](COC)[CH2:3]1
bonds: broken C3–H4; formed C1–C3, C2–H4
barrier: 339 ± 9 kJ/mol
reaction energy: 44 ± 2 kJ/mol